Calculated reactions and barriers (electronic energies, gas phase; products apart; closed-shell steps only; machine-learned potential)

reactant: CCCC(C)([NH2:1])[SiH2:2]N
product: CCCC(C)([NH3+:1])[SiH-:2]N
bonds: broken Si2-H3; formed N1-H3
barrier: 58.1 ± 0.6 kcal/mol
reaction energy: 43.0 ± 0.6 kcal/mol

reactant: CC[CH2:1][C:2](C)([SiH2]N)[NH2:3]
product: CC/[CH:1]=[C:2](\C)[SiH2]N.[NH3:3]
bonds: broken C1-H4, C2-N3; formed N3-H4
barrier: 72.1 ± 0.6 kcal/mol
reaction energy: 11.5 ± 0.6 kcal/mol

reactant: CCC[C:1]([SiH2]N)([CH3:2])[NH2:3]
product: CCC[C:1]([SiH2]N)=[NH:3].[CH4:2]
bonds: broken C1-C2, N3-H4; formed C2-H4
barrier: 81.2 ± 2.1 kcal/mol
reaction energy: 14.7 ± 0.6 kcal/mol

reactant: CCC[C:1](C)(N)[SiH2:2][NH2:3]
product: CCC[CH:1](C)N.[SiH2:2]=[NH:3]
bonds: broken C1-Si2, N3-H4; formed C1-H4
barrier: 87.3 ± 0.6 kcal/mol
reaction energy: 48.9 ± 0.6 kcal/mol

* * *

reactant: CC(C)(S)[C@:2]1([F:3])CC[C@@H:1]1C
product: CC(C)(S)[C:2]1=[C:1](C)CC1.[FH:3]
bonds: broken C1-H4, C2-F3; formed F3-H4
barrier: 56.1 ± 0.7 kcal/mol
reaction energy: 14.6 ± 0.7 kcal/mol

reactant: C[C@H]1C[CH2:1][C@:2]1(C(C)(C)S)[F:3]
product: CC1C[CH:1]=[C:2]1C(C)(C)S.[FH:3]
bonds: broken C1-H4, C2-F3; formed F3-H4
barrier: 60.9 ± 0.7 kcal/mol
reaction energy: 16.6 ± 0.7 kcal/mol

reactant: CC(C)(S)[C@:3]1(F)CC[C@@H:2]1[CH3:1]
product: CC(C)(S)[CH:3](F)CC[CH:2]=[CH2:1]
bonds: broken C1-H4, C2-C3; formed C3-H4
barrier: 68.3 ± 2.1 kcal/mol
reaction energy: -0.7 ± 0.7 kcal/mol

reactant: C[C@H:1]1CC[C@@:2]1(F)[C:3](C)(C)[SH:4]
product: C[C@H:1]1CC[C@@:2](F)([SH:4])[C:3]1(C)C
bonds: broken C1-C2, C3-S4; formed C1-C3, C2-S4
barrier: 70.3 ± 2.2 kcal/mol
reaction energy: -19.6 ± 0.7 kcal/mol

reactant: C[C@H]1CC[C@@:1]1(F)[C:2](C)(C)[SH:3]
product: C[C:2](C)=[S:3].C[C@H]1CC[C@@H:1]1F
bonds: broken C1-C2, S3-H4; formed C1-H4
barrier: 78.7 ± 0.7 kcal/mol
reaction energy: 19.7 ± 0.7 kcal/mol

reactant: C[C@H]1CC[C@@]1(F)[C:1](C)([CH3:2])[SH:3]
product: C[C@H]1CC[C@@]1(F)[C:1](C)=[S:3].[CH4:2]
bonds: broken C1-C2, S3-H4; formed C2-H4
barrier: 85.8 ± 2.1 kcal/mol
reaction energy: 15.0 ± 0.7 kcal/mol